Easiest reactions found, calculated (gas phase, electronic energies; products apart, ions in contact; closed-shell steps only; machine-learned potential, ±0.5 kcal/mol)

reactant: [BH3-][NH2+]CS(C)(=O)=O
product: [BH3-][NH2+]C=S(C)(=O)O
barrier: 68.9 kcal/mol
reaction energy: 46.5 kcal/mol

reactant: [BH3-][NH2+]CS(C)(=O)=O
product: C.O=S=O.[BH3-][NH+]=C
barrier: 72.9 kcal/mol
reaction energy: 19.4 kcal/mol

reactant: [BH3-][NH2+]CS(C)(=O)=O
product: [BH3-][NH2+]CS(=C)(=O)O
barrier: 74.3 kcal/mol
reaction energy: 43.8 kcal/mol

reactant: [BH3-][NH2+]CS(C)(=O)=O
product: CS1(=O)(O)[BH2-][NH2+]C1
barrier: 101.8 kcal/mol
reaction energy: 41.5 kcal/mol

* * *

reactant: CCCC(Cl)SC(C)C
product: CC/C=C/SC(C)C.Cl
barrier: 41.6 kcal/mol
reaction energy: 17.6 kcal/mol

reactant: CCCC(Cl)SC(C)C
product: CCC(Cl)CSC(C)C
barrier: 68.2 kcal/mol
reaction energy: -1.3 kcal/mol

reactant: CCCC(Cl)SC(C)C
product: CC(C)Cl.CCCC=S
barrier: 76.2 kcal/mol
reaction energy: 20.3 kcal/mol

* * *

reactant: C=CC([O-])(Cc1ccco1)OC
product: C=C/C([O-])=C/c1ccco1.CO
barrier: 18.5 kcal/mol
reaction energy: -11.7 kcal/mol

reactant: C=CC([O-])(Cc1ccco1)OC
product: C=CC(=O)Cc1[c-]cco1.CO
barrier: 26.7 kcal/mol
reaction energy: 26.1 kcal/mol

reactant: C=CC([O-])(Cc1ccco1)OC
product: C=CC(=O)C/C(=C\C=C/[O-])OC
barrier: 53.6 kcal/mol
reaction energy: -2.4 kcal/mol